Hydrogen shift, calculated barrier and reaction energy (gas phase, no zero-point energy; closed-shell steps only; ±0.6 kcal/mol)

barrier, reaction energy in kcal/mol
Cc1cc(C=O)[nH]n1 → CC1=C/C(=C/O)N=N1: 34.2, +23.6
Nc1cc(C=O)[nH]n1 → NC1=C/C(=C/O)N=N1: 34.3, +22.7
C=C(C)c1ccn[nH]1 → CC(C)=C1C=CN=N1: 56.1, +19.4
NC1=C(O)C(=S)NC1 → [NH2+]=C1CN=C([S-])C1O: 84.9, +42.0
C=C(C)c1cc(NC(C)=O)n[nH]1 → CC(=O)NC1=CC(=C(C)C)N=N1: 54.4, +16.2
C=C1C=C(OC)SCC1 → C=C1C[CH-][S+]=C(OC)C1: 61.7, +44.9
CC1CSCC1=O → CC1=C([O-])C[SH+]C1: 63.8, +59.9
CCC1(N)CCN(C)CO1 → CCC1(N)[CH-]C[NH+](C)CO1: 70.9, +64.8
C=C(C)c1cc(CO)n[nH]1 → CC(C)=C1C=C(CO)N=N1: 57.2, +18.6
CC1OC(N)=CN1C → CC1=[N+](C)[CH-]C(N)O1: 61.6, +27.2